Isomers by computed energy, kJ/mol (gas phase, electronic energies; best shapes found; ±4 kJ/mol)

N#CNC(=O)Nc1ccc(C#N)cc1  0
N#Cc1ccc(NC(=O)N=C=N)cc1  18
N#C/N=C(/O)Nc1ccc(C#N)cc1  32
N#C/N=C(\[O-])[NH2+]c1ccc(C#N)cc1  125
N#CNC(=O)/N=C1/C=CC(C#N)=CC1  134

CN(C)NC(=O)NS(C)(=O)=O  0
CN(C)N/C(O)=N\S(C)(=O)=O  30
CN(C)NC(=O)N=S(C)(=O)O  93
C=S(=O)(O)NC(=O)NN(C)C  199